Calculated reactions, lowest barriers found (gas phase, electronic energies; products apart; from a machine-learned potential, ±2 kJ/mol)

# C/C(Br)=C/NC(C)Cl
→ C/C=N\C=C(\C)Br.Cl: ΔE 93 kJ/mol, Ea = 114 kJ/mol
→ C/C=N/C=C(/C)Br.Cl: ΔE 76 kJ/mol, Ea = 120 kJ/mol
→ C[C@@H](Br)[C]N[C@H](C)Cl: ΔE 123 kJ/mol, Ea = 251 kJ/mol
→ Br.C=C=CNC(C)Cl: ΔE 166 kJ/mol, Ea = 272 kJ/mol
→ C=CN/C=C(/C)Br.Cl: ΔE 84 kJ/mol, Ea = 335 kJ/mol

* * *

# N=C(Cl)C(O)N=C=O
→ O=C1N=C(O)C(Cl)N1: ΔE -77 kJ/mol, Ea = 194 kJ/mol
→ N#CO.N=C(Cl)C=O: ΔE 155 kJ/mol, Ea = 201 kJ/mol
→ Cl.O=C=NC=O.[C-]#[NH+]: ΔE 133 kJ/mol, Ea = 217 kJ/mol
→ N=C(Cl)C=O.N=C=O: ΔE 52 kJ/mol, Ea = 237 kJ/mol
→ N=C(Cl)C(=O)/N=C/O: ΔE 26 kJ/mol, Ea = 302 kJ/mol